Loss of methanol, calculated barrier and reaction energy (gas phase, no zero-point energy; products apart; closed-shell steps only)

(barrier, reaction energy; kJ/mol)
C=C1OCC1OC → C=C1C=CO1.CO: 333 ± 1, 99 ± 1
CCC(N[SiH2]N)OC → CC/C=N/[SiH2]N.CO: 243 ± 2, 90 ± 2
CO[C@@H](O)[C@](C)(S)C1=NC1 → CC(S)(C=O)C1=NC1.CO: 197 ± 3, 70 ± 3
C#CC(=C=C)C(O)OC → C#CC(C#C)=CO.CO: 258 ± 2, 70 ± 2
C=C(OC)/C(=C\C)C(C)N → C=C=C(C=C)C(C)N.CO: 294 ± 3, 131 ± 3
CCC(C)(CPCO)OC → CC/C(C)=C/PCO.CO: 256 ± 3, 64 ± 3